Computed activation energies (gas phase, no zero-point energy; closed-shell steps only; machine-learned potential)

reactant: C=C=C(C#N)SNC
product: C=CC(=S)C#N.C=N
barrier: 134 ± 2 kJ/mol

reactant: C=C=C(C#N)SNC
product: C=C=C=C=N.CN=S
barrier: 249 ± 2 kJ/mol

reactant: C=C=C(C#N)SNC
product: C#CC(=C=N)SNC
barrier: 340 ± 2 kJ/mol

reactant: CC[C@@H](S)[C@]1(C)CO1
product: CC[C@@H](S)[C@@H](C)C=O
barrier: 262 ± 9 kJ/mol

reactant: CC[C@@H](S)[C@]1(C)CO1
product: CC1CO1.CCC=S
barrier: 394 ± 2 kJ/mol

reactant: CCC1CNC(Br)=C=N1
product: C=CCC.N#CC(=N)Br
barrier: 104 ± 3 kJ/mol

reactant: CCC1CNC(Br)=C=N1
product: [C-]#[N+]C(CC)C/N=C/Br
barrier: 274 ± 9 kJ/mol